Calculated reactions, lowest barriers found (electronic energies, gas phase; relative to separate molecules; products apart, ions in contact; closed-shell steps only; from a machine-learned potential)

From NCC1(ON)CNC1
→ C=NCC(=O)CN.N: barrier 53 ± 2 kcal/mol; ΔE = -40 ± 1 kcal/mol
→ NCC1=CNC1.NO: barrier 70 ± 1 kcal/mol; ΔE = +23 ± 1 kcal/mol

From C#C/C(O)=C\N.NCCNO
→ C#C[C@H](O)[C@H](N)N(O)CCN: barrier 53 ± 1 kcal/mol; ΔE = -18 ± 1 kcal/mol
→ NCCNOC=C=C(O)CN: barrier 54 ± 1 kcal/mol; ΔE = -14 ± 1 kcal/mol

From C#CP(/C=C/F)CF
→ C#CP1[C@H](F)[C@H]1CF: barrier 70 ± 2 kcal/mol; ΔE = +1 ± 1 kcal/mol
→ C#CF.C=C=PCF: barrier 83 ± 1 kcal/mol; ΔE = +57 ± 1 kcal/mol

From C=NC(O)CNSC
→ C/N=C/O.C=NSC: barrier 46 ± 1 kcal/mol; ΔE = +10 ± 1 kcal/mol
→ C=N.CSNCC=O: barrier 47 ± 1 kcal/mol; ΔE = +19 ± 1 kcal/mol
→ C=NC(O)CN.C=S: barrier 56 ± 1 kcal/mol; ΔE = +15 ± 1 kcal/mol
→ C=N.CSC/N=C/O: barrier 64 ± 2 kcal/mol; ΔE = +5 ± 1 kcal/mol
→ C=N/C=C/NSC.O: barrier 77 ± 1 kcal/mol; ΔE = +11 ± 1 kcal/mol

From N[C@H]1C(F)=C[C@@](N)(F)CN1Br
→ F.N=C1C=C(F)C(N)N(Br)C1: barrier 43 ± 1 kcal/mol; ΔE = +10 ± 1 kcal/mol
→ N/C=C(\F)CC(N)(F)/C=N/Br: barrier 66 ± 1 kcal/mol; ΔE = +5 ± 1 kcal/mol
→ N[C@@H]1N=C[C@]([NH3+])(F)C=C1F.[Br-]: barrier 66 ± 1 kcal/mol; ΔE = +28 ± 1 kcal/mol
→ N[C@@H]1N[C@H](Br)[C@](N)(F)C=C1F: barrier 67 ± 1 kcal/mol; ΔE = -23 ± 1 kcal/mol
→ C=C(F)C(N)N(Br)CC(=N)F: barrier 99 ± 1 kcal/mol; ΔE = +15 ± 1 kcal/mol

From CC1=C[C@H](C=N)[C@]1(F)Br
→ CC(/C=C/C=N)=C(\F)Br: barrier 36 ± 1 kcal/mol; ΔE = -8 ± 1 kcal/mol
→ C#N.C[C@H]1C=C[C@]1(F)Br: barrier 53 ± 1 kcal/mol; ΔE = +12 ± 1 kcal/mol
→ CC1=CC(C=N)=C1Br.F: barrier 76 ± 1 kcal/mol; ΔE = +42 ± 1 kcal/mol
→ C[C@H]1[C@@H]2N=C[C@@H]2[C@]1(F)Br: barrier 92 ± 1 kcal/mol; ΔE = +10 ± 1 kcal/mol
→ C[C@]12C[C@H](C=N1)[C@]2(F)Br: barrier 98 ± 1 kcal/mol; ΔE = 0 ± 1 kcal/mol
→ C#N.CC1=CCC1(F)Br: barrier 101 ± 1 kcal/mol; ΔE = +9 ± 1 kcal/mol

From COC(O[SiH3])[SiH2]Cl
→ COC(Cl)[SiH2]O[SiH3]: barrier 24 ± 1 kcal/mol; ΔE = -10 ± 1 kcal/mol
→ COC([SiH3])O[SiH2]Cl: barrier 48 ± 1 kcal/mol; ΔE = -3 ± 1 kcal/mol
→ COC(=O)[SiH2]Cl.[SiH4]: barrier 63 ± 1 kcal/mol; ΔE = +23 ± 1 kcal/mol
→ CO/C=[SiH]/Cl.O[SiH3]: barrier 64 ± 1 kcal/mol; ΔE = +38 ± 1 kcal/mol
→ C[OH+]C(O[SiH3])[SiH-]Cl: barrier 65 ± 1 kcal/mol; ΔE = +55 ± 1 kcal/mol
→ Cl[SiH2]C1OC[SiH2]O1.[H][H]: barrier 74 ± 1 kcal/mol; ΔE = +15 ± 1 kcal/mol
→ CO[SiH3].O=C[SiH2]Cl: barrier 79 ± 1 kcal/mol; ΔE = +16 ± 1 kcal/mol
→ [H][H].[SiH3]O[C@H]1OC[Si@@H]1Cl: barrier 83 ± 1 kcal/mol; ΔE = +29 ± 1 kcal/mol

From C#CN1OCC(=C)C1C
→ C=C=NC(C)C(=C)C=O: barrier 39 ± 1 kcal/mol; ΔE = -54 ± 1 kcal/mol
→ C=C=NOCC(=C)C=C: barrier 41 ± 1 kcal/mol; ΔE = -4 ± 1 kcal/mol